Computed reactant, transition state and product (electronic energies, gas phase; machine-learned potential, ±0.6 kcal/mol)

C=C=C(N)C#CC(C)Br → C#CC(N)=C=CC(C)Br ([1,5] hydrogen shift)

17
reactant, positions in Å
C -0.02 0.92 -3.67
C -0.07 1.09 -2.37
C -0.09 1.27 -1.07
N -0.26 2.54 -0.45
C 0.13 0.17 -0.18
C 0.30 -0.75 0.58
C 0.50 -1.84 1.52
C 0.03 -1.51 2.92
Br -0.45 -3.43 0.87
H -0.89 0.64 -4.24
H 0.91 1.06 -4.21
H -0.85 2.48 0.36
H -0.62 3.22 -1.10
H 1.54 -2.15 1.52
H 0.20 -2.35 3.59
H 0.57 -0.64 3.29
H -1.04 -1.28 2.91

17
transition state, 52.6 kcal/mol above the reactant
C 0.33 0.36 -2.46
C 0.43 1.54 -1.97
C 0.15 1.85 -0.61
N -0.35 3.03 -0.27
C 0.24 0.79 0.33
C 0.13 -0.45 -0.00
C 0.26 -1.76 0.66
C -0.21 -1.76 2.10
Br -0.73 -3.12 -0.35
H 0.00 -0.44 -1.39
H 0.49 -0.13 -3.40
H -0.66 3.18 0.67
H -0.52 3.72 -0.98
H 1.30 -2.10 0.58
H -0.07 -2.74 2.55
H 0.36 -1.02 2.66
H -1.26 -1.49 2.15

17
product, -0.4 kcal/mol relative to the reactant
C 1.25 1.03 -3.51
C 0.86 1.16 -2.38
C 0.39 1.36 -1.04
N 0.77 2.58 -0.43
C -0.30 0.41 -0.43
C -0.90 -0.57 0.19
C -0.17 -1.57 1.02
C -0.68 -1.64 2.44
Br -0.40 -3.34 0.17
H -1.98 -0.68 0.13
H 1.60 0.90 -4.51
H 0.19 2.81 0.36
H 0.80 3.34 -1.09
H 0.90 -1.39 0.98
H -0.17 -2.42 3.00
H -0.51 -0.68 2.93
H -1.75 -1.86 2.45

Bond lengths, start to saddle to product (Å; atoms in order): C1–H10 1.08, 1.37, 5.16; C6–H10 5.16, 1.40, 1.09


N=CC1(O)C=CC1=O → N=C/C(O)=C\C=C=O (ring opening)

13
reactant, positions in Å
N 0.26 1.98 -1.24
C 0.50 0.78 -0.92
C -0.20 0.21 0.27
O -0.98 1.16 0.92
C 0.64 -0.68 1.18
C 0.05 -1.84 0.86
C -0.92 -1.17 -0.04
O -1.88 -1.48 -0.68
H 0.76 2.27 -2.08
H 1.17 0.11 -1.47
H -0.94 1.96 0.36
H 1.44 -0.41 1.86
H 0.23 -2.87 1.14

13
transition state, 15.5 kcal/mol above the reactant
N 0.13 1.87 -1.34
C 0.44 0.74 -0.85
C -0.06 0.44 0.49
O -0.66 1.47 1.11
C 0.48 -0.63 1.27
C 0.16 -1.81 0.63
C -0.89 -1.37 -0.19
O -1.92 -1.57 -0.71
H 0.52 2.02 -2.27
H 1.06 -0.01 -1.33
H -0.68 2.19 0.44
H 0.93 -0.51 2.24
H 0.60 -2.80 0.68

13
product, -8.2 kcal/mol relative to the reactant
N 0.01 2.08 -1.24
C 0.13 0.88 -0.82
C 0.14 0.66 0.62
O 0.08 1.79 1.37
C 0.23 -0.54 1.22
C 0.18 -1.84 0.54
C -0.69 -2.11 -0.41
O -1.46 -2.34 -1.26
H 0.06 2.14 -2.25
H 0.27 0.02 -1.47
H 0.04 2.52 0.72
H 0.32 -0.56 2.30
H 0.81 -2.66 0.85

Changing bonds at start, saddle and product (Å; atoms numbered as listed): C3–C7 1.59, 2.10, 3.07